Computed barriers for different R in [R]C=C=C with silane (addition) (gas phase, electronic energies; relative to separate molecules; lowest routes found)

R = trifluoromethyl: C=C=CC(F)(F)F.[SiH4] → C=CC([SiH3])C(F)(F)F

| R | barrier (kcal/mol) | reaction energy (kcal/mol) |
|---|---|---|
| acetyl | 40.4 ± 0.5 | -39.4 ± 0.5 |
| propynyl | 42.1 ± 0.5 | -40.7 ± 0.5 |
| trifluoromethyl | 42.7 ± 0.6 | -43.1 ± 0.6 |
| 4-methoxyphenyl | 42.7 ± 0.8 | -37.0 ± 0.8 |
| fluoromethyl | 44.2 ± 0.4 | -40.8 ± 0.4 |
| acetoxy | 45.6 ± 0.6 | -41.3 ± 0.6 |
| phenoxy | 46.5 ± 0.8 | -40.7 ± 0.8 |
| fluoro | 47.0 ± 0.4 | -41.7 ± 0.3 |